Calculated start, saddle point and product (gas phase, electronic energies; from a machine-learned potential, ±0.6 kcal/mol)

C=C(Cl)N[C@@H]1C[C@H]1C → C=C=N[C@@H]1C[C@H]1C.Cl (loss of hydrogen chloride)

18
reactant, positions in Å
C 1.49 2.42 -0.05
C 1.69 1.15 0.27
Cl 2.38 0.76 1.85
N 1.37 0.06 -0.55
C 0.31 -0.77 -0.03
C -0.52 -1.51 -1.04
C -1.09 -0.34 -0.29
C -2.14 -0.56 0.76
H 1.73 3.22 0.63
H 1.07 2.64 -1.02
H 2.19 -0.49 -0.75
H 0.50 -1.26 0.92
H -0.87 -2.50 -0.77
H -0.25 -1.37 -2.07
H -1.17 0.58 -0.86
H -3.14 -0.61 0.32
H -2.14 0.24 1.50
H -1.96 -1.50 1.29

18
transition state, 39.2 kcal/mol above the reactant
C 1.19 2.39 -0.59
C 1.48 1.18 -0.20
Cl 3.74 0.97 1.06
N 1.43 -0.07 -0.05
C 0.25 -0.87 0.18
C -0.57 -1.32 -1.00
C -1.11 -0.30 -0.03
C -2.20 -0.68 0.94
H 1.31 3.22 0.09
H 0.97 2.56 -1.63
H 2.38 -0.45 0.15
H 0.40 -1.56 0.99
H -0.97 -2.32 -0.98
H -0.26 -0.96 -1.97
H -1.14 0.72 -0.39
H -3.18 -0.58 0.48
H -2.17 -0.05 1.83
H -2.09 -1.72 1.25

18
product, +12.5 kcal/mol relative to the reactant
C 1.11 2.43 -1.41
C 1.17 1.32 -0.71
Cl 3.86 -0.65 1.58
N 1.30 0.31 -0.04
C 0.25 -0.65 0.19
C -0.68 -1.02 -0.93
C -1.18 -0.22 0.23
C -2.11 -0.84 1.24
H 0.83 3.36 -0.94
H 1.36 2.42 -2.46
H 2.88 -0.17 0.87
H 0.57 -1.43 0.87
H -0.98 -2.05 -1.01
H -0.52 -0.50 -1.87
H -1.33 0.84 0.03
H -3.15 -0.79 0.89
H -2.05 -0.34 2.20
H -1.86 -1.89 1.39

Bond lengths, start to saddle to product (Å; atoms in order): C2-Cl3 1.77, 2.60, 4.05; N4-H11 1.01, 1.04, 1.89; Cl3-H11 2.90, 2.16, 1.30